Computed activation energies (gas phase, electronic energies; closed-shell steps only; machine-learned potential)

C#CC[C@@H](C=O)C[C@H]1CO1

| product | barrier (kJ/mol) | kind |
|---|---|---|
| C#CCC(C=O)CC(C)=O | 256 ± 9 |  |
| C#CCC(C=O)CCC=O | 262 ± 9 |  |
| C#CCC(C=O)/C=C/CO | 268 ± 2 |  |
| C=C=C.O=C=CCC1CO1 | 298 ± 2 |  |
| C#CC/C(=C/O)CC1CO1 | 307 ± 2 | [1,3] hydrogen shift |
| C=C1C[C@@]1(C=O)C[C@H]1CO1 | 349 ± 2 |  |
| O[C@@H]1C=C=C[C@@H]1C[C@H]1CO1 | 350 ± 2 |  |